Calculated reaction energies (gas phase, no zero-point energy; products apart; closed-shell steps only)

reactant: CNSC(=O)C(C)=O
product: C=N.CC(=O)C(O)=S
reaction energy: +14.5 ± 0.6 kcal/mol

reactant: CNSC(=O)C(C)=O
product: C=C(O)C(=O)SNC
reaction energy: +5.5 ± 0.6 kcal/mol

reactant: CO/C(=C\F)OCOP(O)O
product: CO/C(=C\F)OCOP=O.O
reaction energy: +22.8 ± 0.8 kcal/mol

reactant: CO/C(=C\F)OCOP(O)O
product: CO/C(=C\F)OCO.O=PO
reaction energy: +21.9 ± 0.8 kcal/mol

reactant: CO/C(=C\F)OCOP(O)O
product: COC(=O)C(F)COP(O)O
reaction energy: -40.5 ± 0.8 kcal/mol

reactant: CO/C(=C\F)OCOP(O)O
product: CO/C(=C\F)OC=O.OPO
reaction energy: +27.4 ± 0.8 kcal/mol

reactant: COC(CN)SC=N
product: CO/C=C/N.NC=S
reaction energy: +11.7 ± 0.6 kcal/mol

reactant: COC(CN)SC=N
product: C#N.COC(S)CN
reaction energy: +8.4 ± 0.6 kcal/mol

reactant: COC(CN)SC=N
product: CO.N=CS/C=C\N
reaction energy: +8.3 ± 0.6 kcal/mol

reactant: COC(CN)SC=N
product: CNC=S.NCC=O
reaction energy: -3.1 ± 0.6 kcal/mol

reactant: COC(C)(Cl)C(N)(N)ONS
product: COC(C)(Cl)C(=N)N.ONS
reaction energy: +11.2 ± 0.8 kcal/mol

reactant: COC(C)(Cl)C(N)(N)ONS
product: COC(C)(Cl)C(N)(N)O.N=S
reaction energy: -3.9 ± 2.1 kcal/mol

reactant: COC(C)(Cl)C(N)(N)ONS
product: C=C(OC)C(N)(N)ONS.Cl
reaction energy: +20.8 ± 0.8 kcal/mol

reactant: COC(C)(Cl)C(N)(N)ONS
product: CC(=O)C(N)(N)ONS.CCl
reaction energy: +3.1 ± 0.8 kcal/mol

reactant: CC12C=CBC(=CS1)S2
product: CC12C=C[BH-]3C(=CS1)[S+]32
reaction energy: -5.5 ± 0.6 kcal/mol

reactant: CC12C=CBC(=CS1)S2
product: CC12C=C[BH-]3C([C]S1)[S+]32
reaction energy: +4.3 ± 0.6 kcal/mol

reactant: CC12C=CBC(=CS1)S2
product: CC1=[S+]C=C([S-])BC=C1
reaction energy: +3.1 ± 0.7 kcal/mol

reactant: CC/C(C)=C(\C)NO
product: C=C(CC)C(C)=N.O
reaction energy: -29.4 ± 0.6 kcal/mol

reactant: CC/C(C)=C(\C)NO
product: CCC(C)(O)C(C)=N
reaction energy: -43.1 ± 0.6 kcal/mol

reactant: CC/C(C)=C(\C)NO
product: C=C(CC)/C(C)=N/O.[H][H]
reaction energy: +18.0 ± 0.6 kcal/mol

reactant: CC/C(C)=C(\C)NO
product: CC[C@H](C)[C@@]1(C)NO1
reaction energy: +1.1 ± 0.6 kcal/mol

reactant: CC/C(C)=C(\C)NO
product: CC(NO)C1(C)CC1
reaction energy: +6.3 ± 0.6 kcal/mol